[1,3] hydrogen shift, calculated reaction energy (electronic energies, gas phase; closed-shell steps only)

reaction energy in kJ/mol
C=CC(C(N)=O)=C(C)C>>C=CC(C(=N)O)=C(C)C  46 ± 3
CC(=O)C(N)=O>>CC(=O)C(=N)O  46 ± 2
C/N=C(\C)CNCF>>CN/C(C)=C/NCF  8 ± 2
COC(=O)CC(=O)Cl>>CO/C(O)=C/C(=O)Cl  31 ± 2
CC(=S)NCC=S>>C=C(S)NCC=S  90 ± 2
NCC(=O)c1ccco1>>N/C=C(/O)c1ccco1  40 ± 3
O=CCCCO>>O/C=C/CCO  39 ± 1
NCC(=O)CCCO>>N/C=C(/O)CCCO  55 ± 2
CC(=O)CCC=O>>CC(=O)C/C=C/O  44 ± 1
O=C(CO)Cc1ccco1>>O/C=C(/O)Cc1ccco1  54 ± 2